Substituent effects on [R]CC=NO ([1,2] hydrogen shift), calculated (gas phase, electronic energies; closed-shell steps only; lowest routes found; machine-learned potential)

R = isopropenyl: C=C(C)C/C=N\O → C=C(C)C[C]NO

| R | barrier (kcal/mol) | reaction energy (kcal/mol) |
|---|---|---|
| hydroxy | 75.8 ± 0.4 | 35.8 ± 0.3 |
| phenyl | 78.2 ± 0.7 | 40.0 ± 0.7 |
| isopropenyl | 78.7 ± 0.5 | 41.3 ± 0.5 |
| H | 76.9 ± 0.3 | 41.8 ± 0.3 |
| trifluoromethoxy | 76.7 ± 0.6 | 37.4 ± 0.6 |
| 2-thienyl | 76.8 ± 0.6 | 40.0 ± 0.6 |
| cyano | 77.7 ± 0.4 | 39.5 ± 0.4 |
| 4-pyridyl | 77.1 ± 0.7 | 40.5 ± 0.7 |
| hydroxymethyl | 78.4 ± 0.4 | 36.8 ± 0.4 |
| methylthio | 80.6 ± 0.4 | 38.3 ± 0.4 |
| chloro | 77.5 ± 0.4 | 36.4 ± 0.4 |
| 4-aminophenyl | 76.5 ± 0.8 | 39.7 ± 0.8 |
| allyl | 77.0 ± 0.5 | 41.1 ± 0.5 |
| difluoromethyl | 77.8 ± 0.5 | 40.7 ± 0.5 |
| aminomethyl | 78.2 ± 0.4 | 39.8 ± 0.4 |